C1CN1 with 30 partners: lowest calculated barriers found (gas phase, electronic energies; reactants and products apart; closed-shell steps only)

hydrogen fluoride: NCCF, barrier 45.6 ± 0.3 kcal/mol, ΔE -25.3 ± 0.3 kcal/mol
methylenetrimethylphosphorane: CP(C)(C)(C)N1CC1, barrier 16.3 ± 0.6 kcal/mol, ΔE -11.2 ± 0.6 kcal/mol
methyl azide: CN=[N+]=NCC[NH-], barrier 48.6 ± 0.5 kcal/mol, ΔE 39.2 ± 2.1 kcal/mol
formonitrile oxide: O/N=C\N1CC1, barrier 18.4 ± 0.4 kcal/mol, ΔE -30.2 ± 0.4 kcal/mol
hydrogen chloride: NCCCl, barrier 31.1 ± 0.3 kcal/mol, ΔE -31.5 ± 0.3 kcal/mol
diazomethane: N#N.[CH2-][NH+]1CC1, barrier 25.4 ± 0.5 kcal/mol, ΔE -6.6 ± 0.4 kcal/mol
N,N-dimethylvinylamine: CC(N(C)C)N1CC1, barrier 46.0 ± 0.6 kcal/mol, ΔE -19.3 ± 0.6 kcal/mol
trimethylphosphine: CP1(C)(C)CCN1, barrier 58.6 ± 2.1 kcal/mol, ΔE -12.6 ± 0.5 kcal/mol
methanethiol: CSCCN, barrier 49.2 ± 2.0 kcal/mol, ΔE -35.9 ± 0.3 kcal/mol
dimethylborane: CB(C)N1CC1.[H][H], barrier 28.7 ± 0.5 kcal/mol, ΔE -23.1 ± 0.4 kcal/mol
hydrogen sulfide: NCCS, barrier 46.4 ± 0.3 kcal/mol, ΔE -33.5 ± 0.3 kcal/mol
borane: BC1CN1.[H][H], barrier 15.0 ± 0.3 kcal/mol, ΔE -3.6 ± 0.3 kcal/mol
phenol: NCCOc1ccccc1, barrier 48.5 ± 0.7 kcal/mol, ΔE -27.9 ± 0.7 kcal/mol
1-methoxybutadiene: C=CCC(OC)N1CC1, barrier 50.5 ± 0.7 kcal/mol, ΔE -16.1 ± 0.6 kcal/mol
cyclopentadiene: C1=CC(N2CC2)CC1, barrier 42.1 ± 0.6 kcal/mol, ΔE -16.4 ± 0.6 kcal/mol
formic acid: OC(O)N1CC1, barrier 34.3 ± 0.4 kcal/mol, ΔE -3.3 ± 0.4 kcal/mol
phosphine: PN1CC1.[H][H], barrier 60.7 ± 0.3 kcal/mol, ΔE 9.5 ± 0.3 kcal/mol
hydrogen peroxide: O.[O-][NH+]1CC1, barrier 38.7 ± 0.4 kcal/mol, ΔE -12.7 ± 0.3 kcal/mol
isoprene: C/C=C(/C)CN1CC1, barrier 41.0 ± 0.6 kcal/mol, ΔE -17.2 ± 0.6 kcal/mol
performic acid: O=CO.[O-][NH+]1CC1, barrier 15.9 ± 0.5 kcal/mol, ΔE -9.4 ± 0.5 kcal/mol
silane: [H][H].[SiH3]N1CC1, barrier 39.8 ± 0.3 kcal/mol, ΔE -6.0 ± 0.3 kcal/mol
methyl vinyl ether: COC(C)N1CC1, barrier 51.1 ± 0.5 kcal/mol, ΔE -22.2 ± 0.5 kcal/mol
nitrone: CN(O)CC1CN1, barrier 45.1 ± 0.5 kcal/mol, ΔE -25.4 ± 0.5 kcal/mol
nitric acid: NCCO[N+](=O)[O-], barrier 30.9 ± 0.5 kcal/mol, ΔE -29.6 ± 0.5 kcal/mol
hydroxylamine: NCCON, barrier 55.3 ± 0.4 kcal/mol, ΔE -28.6 ± 0.4 kcal/mol
hydrazoic acid: N=N[N-][NH+]1CC1, barrier 45.1 ± 0.4 kcal/mol, ΔE 26.2 ± 0.5 kcal/mol
1,3-butadiene: C/C=C\CN1CC1, barrier 36.1 ± 0.5 kcal/mol, ΔE -17.4 ± 0.5 kcal/mol
hydrogen cyanide: N=CN1CC1, barrier 50.7 ± 0.4 kcal/mol, ΔE -12.2 ± 0.4 kcal/mol
phosphoric acid: OP(O)(O)(O)N1CC1, barrier 25.5 ± 0.6 kcal/mol, ΔE 8.8 ± 0.6 kcal/mol
formaldehyde oxide: OOCN1CC1, barrier -4.4 ± 0.4 kcal/mol, ΔE -52.0 ± 0.5 kcal/mol